Easiest reactions found, calculated (gas phase, no zero-point energy; products apart; from a machine-learned potential)

C=C(O)/C(=N\C)OC

| product | barrier (kJ/mol) | reaction energy (kJ/mol) |
|---|---|---|
| C=N/C(OC)=C(\C)O | 189 ± 2 | 37 ± 2 |
| C/N=C(/OC)C(C)=O | 257 ± 2 | -37 ± 2 |
| C=O.CN=C=C(C)O | 314 ± 2 | 154 ± 2 |


C/C=N\C1(Br)C=CCN=N1

| product | barrier (kJ/mol) | reaction energy (kJ/mol) |
|---|---|---|
| C=C/C=C(Br)\N=C/C.N#N | 47 ± 3 | -185 ± 3 |
| Br.C/C=N\c1cccnn1 | 67 ± 3 | -83 ± 3 |
| C=CN1[C@H]2CCN=N[C@]21Br | 222 ± 3 | 78 ± 3 |


N=C[C@H]1C[C@H]1[C@@H](F)Br

| product | barrier (kJ/mol) | reaction energy (kJ/mol) |
|---|---|---|
| N/C=C\C/C=C(/F)Br | 167 ± 2 | 1 ± 2 |
| Br.F[C@H]1N=C[C@H]2C[C@H]21 | 219 ± 2 | 22 ± 2 |
| N=CC(Br)C/C=C\F | 254 ± 9 | -15 ± 2 |
| N/C=C1/C[C@H]1[C@@H](F)Br | 293 ± 2 | 51 ± 2 |
| F.N=CC1C/C1=C\Br | 313 ± 2 | 103 ± 2 |


CPC(=O)CF

| product | barrier (kJ/mol) | reaction energy (kJ/mol) |
|---|---|---|
| C/P=C(/O)CF | 210 ± 2 | 44 ± 2 |
| CP1OC1CF | 265 ± 9 | 16 ± 2 |
| CP/C(O)=C\F | 287 ± 2 | 60 ± 2 |
| CPCF.[C-]#[O+] | 290 ± 2 | 15 ± 2 |
| C=C=O.CPF | 303 ± 2 | 4 ± 2 |
| C=P.O=CCF | 329 ± 2 | 141 ± 2 |
| CF.CP=C=O | 329 ± 2 | 64 ± 2 |
| COC(=P)CF | 335 ± 2 | 82 ± 2 |


C[C@H]1C[C@@H]1C=C=O

| product | barrier (kJ/mol) | reaction energy (kJ/mol) |
|---|---|---|
| CC1C=CC(=O)C1 | 212 ± 1 | -137 ± 1 |
| C/C=C/CC=C=O | 274 ± 8 | -23 ± 1 |
| C[C@H]1C[C@@H]1C#CO | 371 ± 1 | 123 ± 1 |
| C[C@@]12C[C@@H]1CC2=O | 389 ± 1 | -17 ± 1 |
| C[C@@H]1[C@H]2CC(=O)[C@@H]12 | 393 ± 1 | -10 ± 1 |


NCC(N)=S

| product | barrier (kJ/mol) | reaction energy (kJ/mol) |
|---|---|---|
| N=C(S)CN | 170 ± 1 | 53 ± 2 |
| N.N=C1CS1 | 188 ± 1 | 147 ± 1 |
| NC1(S)CN1 | 265 ± 1 | 133 ± 1 |
| [NH3+]C1([S-])CN1 | 295 ± 1 | 212 ± 2 |
| NC1(N)CS1 | 305 ± 2 | 63 ± 1 |


N#CCC(N)=S

| product | barrier (kJ/mol) | reaction energy (kJ/mol) |
|---|---|---|
| N#CCC(=N)S | 168 ± 2 | 51 ± 2 |
| N#C/C=C(\N)S | 213 ± 2 | 40 ± 2 |
| C=C=N.N=C=S | 265 ± 2 | 172 ± 2 |
| N=C1CC(=S)N1 | 266 ± 2 | 71 ± 2 |
| C=C(N)SC#N | 301 ± 2 | 89 ± 2 |
| N#C/C=C(/[NH3+])[S-] | 302 ± 2 | 141 ± 2 |
| NC(=S)C1C=N1 | 346 ± 9 | 168 ± 2 |
| CC#N.N=C=S | 370 ± 2 | 55 ± 2 |


C=C(F)C1N=NCO1

| product | barrier (kJ/mol) | reaction energy (kJ/mol) |
|---|---|---|
| C[C@]1(F)[C@@H]2OC=NN21 | 218 ± 2 | 24 ± 2 |
| C=C(F)c1nnco1.[H][H] | 225 ± 2 | 29 ± 2 |
| C=CF.c1nnco1 | 237 ± 2 | -7 ± 2 |
| C=C(F)C1[N-][NH+]=CO1 | 261 ± 3 | 100 ± 2 |
| C#CC1N=NCO1.F | 335 ± 2 | 123 ± 2 |


OC1=NCCC=N1

| product | barrier (kJ/mol) | reaction energy (kJ/mol) |
|---|---|---|
| O=C1N=CCCN1 | 153 ± 2 | -38 ± 2 |
| N=CCCN=C=O | 173 ± 2 | -5 ± 2 |
| C=C/N=C(/O)N=C | 175 ± 2 | 88 ± 2 |
| OC1=NC=CCN1 | 208 ± 2 | -17 ± 2 |
| OC1=N[C@H]2C[C@H]2N1 | 292 ± 2 | 46 ± 2 |
| O[C@]12N=CC[C@H]1N2 | 358 ± 2 | 101 ± 2 |


C=C=C(CO)C(C)(Br)ON

| product | barrier (kJ/mol) | reaction energy (kJ/mol) |
|---|---|---|
| Br.C=C=C(CO)C(=C)ON | 153 ± 3 | 86 ± 3 |
| C=O.CC#CC(C)(Br)ON | 187 ± 3 | 80 ± 3 |
| C=C/C(CO)=C(/C)Br.N=O | 190 ± 3 | 67 ± 3 |
| C#CC(=C)C(C)(Br)ON.O | 283 ± 3 | 55 ± 3 |
| C=C=CC(C)(Br)ON.C=O | 359 ± 3 | 80 ± 3 |


O[C@H]1CBSC[C@@H]1F

| product | barrier (kJ/mol) | reaction energy (kJ/mol) |
|---|---|---|
| C=CC(F)CSBO | 153 ± 2 | -47 ± 2 |
| FC1C=CBSC1.O | 260 ± 2 | 55 ± 2 |
| F.OC1C=CSBC1 | 273 ± 2 | 67 ± 2 |
| F.OC1=CCSBC1 | 283 ± 2 | 45 ± 2 |
| C[C@@H]1OBSC[C@@H]1F | 304 ± 2 | -109 ± 2 |
| C[C@H](F)[C@@H](O)CB=S | 318 ± 9 | -9 ± 2 |
| FC1=CCBSC1.O | 325 ± 2 | 61 ± 2 |


CNC(C)C(O)O

| product | barrier (kJ/mol) | reaction energy (kJ/mol) |
|---|---|---|
| CNC(C)C=O.O | 186 ± 2 | 58 ± 2 |
| CN/C(C)=C\O.O | 285 ± 2 | 80 ± 2 |
| C=CC(O)O.CN | 301 ± 2 | 106 ± 2 |
| CCNC.O=CO | 354 ± 2 | 26 ± 2 |
| C/N=C(/C)C(O)O.[H][H] | 459 ± 2 | 146 ± 2 |